Computed reactions, easiest found (electronic energies, gas phase; products apart)

reaction, barrier, reaction energy (kcal/mol)
C=C=C(S)C(C)Cl>>C=CC(=S)C(C)Cl  49.0 ± 0.5  -15.0 ± 0.5
C=C=C(S)C(C)Cl>>C=C=C(S)C=C.Cl  50.4 ± 0.5  +18.1 ± 0.5
C=C=C(S)C(C)Cl>>C#C/C(S)=C\C.Cl  51.4 ± 0.5  +17.7 ± 0.5
C=C=C(S)C(C)Cl>>C=C1S[C@@H]1[C@H](C)Cl  57.8 ± 2.1  -8.0 ± 0.5
C=C=C(S)C(C)Cl>>CC1=C(C(C)Cl)S1  57.8 ± 0.5  +10.1 ± 0.5
C=C=C(S)C(C)Cl>>CC(Cl)C#CCS  61.0 ± 0.6  +3.8 ± 0.5
C=C=C(S)C(C)Cl>>C=CCl.CC#CS  61.4 ± 0.5  +27.4 ± 0.5